Halogen transfer, calculated reaction energy (electronic energies, gas phase; relative to the pair in contact; products in contact; closed-shell steps only)

reaction energy in kcal/mol
C=[OH+].FC(F)(F)c1ccc[nH]1 | FC(F)=C1C=CC=[NH+]1.OCF | -23.5 ± 0.8
C=[OH+].FC(F)(F)c1ccc(-c2ccc[nH]2)cc1 | FC(F)=c1ccc(=C2C=CC=[NH+]2)cc1.OCF | -20.4 ± 1.2
C=[O+]C.FC(F)(F)c1ccc[nH]1 | COCF.FC(F)=C1C=CC=[NH+]1 | -8.0 ± 0.8
CC#[O+].FC(F)(F)Oc1ccc[nH]1 | CC(=O)F.FC(F)=[O+]c1ccc[nH]1 | 4.5 ± 0.9
FCc1ccc[nH]1.[C-]#N | N#CF.[CH2-]c1ccc[nH]1 | 64.3 ± 2.1